Calculated reaction energies (electronic energies, gas phase; relative to separate molecules; closed-shell steps only; ±0.6 kcal/mol)

Reactions of BrC1C2=C1S2.ClC#CC1NO1
  ClC(=C=C1NO1)[C@]12S[C@H]1[C@H]2Br   ΔE -79.6 kcal/mol

* * *

Reactions of CCN1PCCCS1
  CC/N=P\CCCS   ΔE 10.4 kcal/mol
  C/C=N\PCCCS   ΔE 7.0 kcal/mol
  CCNSCCC=P   ΔE 27.0 kcal/mol
  C=CCPN(S)CC   ΔE 22.3 kcal/mol
  CCN1PCCC1S   ΔE -2.4 kcal/mol

* * *

Reactions of CS[C@H](O)[C@H]1O[SiH2]1
  CS/C(O)=C\[SiH2]O   ΔE -37.4 kcal/mol
  CSC(O)C(=O)[SiH3]   ΔE -0.2 kcal/mol
  O[C@H]1[SiH2]CS[C@@H]1O   ΔE -13.6 kcal/mol